Easiest reactions found, calculated (gas phase, electronic energies; machine-learned potential)

Reactions of O/C=C/C=C\C=C/Br

| product | reaction energy (kcal/mol) | barrier (kcal/mol) |
|---|---|---|
| O[C@@H]1C=CC=C[C@H]1Br | -16.1 ± 0.6 | 34.2 ± 0.6 |
| O[C@@H]1[C@H]2C=C[C@H](Br)[C@@H]12 | -3.1 ± 0.6 | 58.1 ± 2.1 |